Calculated reactions, lowest barriers found (gas phase, electronic energies; reactants and products apart; closed-shell steps only; machine-learned potential)

From SCN1COCCO1

| product | barrier (kcal/mol) | reaction energy (kcal/mol) | kind |
|---|---|---|---|
| [S-]C[NH+]1COCCO1 | 39.7 ± 0.6 | 24.2 ± 0.6 | [1,3] hydrogen shift |
| OCCOCN1CS1 | 51.7 ± 2.1 | -9.6 ± 0.6 |  |
| OCCOC/N=C/S | 60.5 ± 2.1 | -27.1 ± 0.6 |  |
| OCCOC/N=C\S | 63.2 ± 0.6 | -25.7 ± 0.6 |  |
| SCNC1OCCO1 | 80.4 ± 0.6 | -37.0 ± 0.6 |  |
| C1CONCO1.C=S | 91.9 ± 0.6 | 26.6 ± 0.6 |  |
| CC1OCN(CS)O1 | 99.4 ± 0.6 | -5.4 ± 0.6 |  |

---

From C=C1OC12CC2.CC(C)=NSN

| product | barrier (kcal/mol) | reaction energy (kcal/mol) | kind |
|---|---|---|---|
| C=C1CN(SN)C(C)(C)OC1=C | 30.0 ± 0.8 | -62.9 ± 0.9 |  |
| CC(C)=NSNCC1OC12CC2 | 73.8 ± 0.8 | -25.9 ± 0.8 | addition |

---

From C/C=C(\O)OC(C)CO

| product | barrier (kcal/mol) | reaction energy (kcal/mol) | kind |
|---|---|---|---|
| C=CCO.CCC(=O)O | 37.0 ± 0.4 | -7.7 ± 0.4 |  |
| CC[C@@]1(O)OC[C@H](C)O1 | 40.5 ± 0.4 | -20.8 ± 0.4 |  |
| CC(O)CO.CC=C=O | 41.0 ± 0.4 | 13.6 ± 0.4 |  |
| C/C=C/O.CCC(=O)O | 41.9 ± 0.4 | -13.3 ± 0.4 |  |
| C=CCO.CC=C(O)O | 68.4 ± 0.4 | 18.9 ± 0.4 |  |
| C/C=C/O.CC=C(O)O | 72.1 ± 0.4 | 13.4 ± 0.4 |  |
| C[C@@H]1CO[C@H](C)[C@@H](O)O1 | 81.4 ± 0.4 | -10.8 ± 0.4 |  |

---

From CP(Cl)N(C=O)CN

| product | barrier (kcal/mol) | reaction energy (kcal/mol) | kind |
|---|---|---|---|
| CP(Cl)O/C=N/CN | 36.2 ± 0.6 | 9.6 ± 0.6 | [1,3] shift of a group |
| C=N.CP(Cl)/N=C/O | 36.6 ± 0.6 | 27.8 ± 0.6 |  |
| C=PCl.NC/N=C/O | 48.4 ± 0.6 | 46.0 ± 0.6 |  |
| C=N.CP(Cl)NC=O | 53.5 ± 0.6 | 22.1 ± 0.6 |  |
| C=PN(C=O)CN.Cl | 56.4 ± 0.6 | 37.5 ± 0.6 | loss of hydrogen chloride |
| C=NP(C)Cl.NC=O | 58.3 ± 0.6 | 16.2 ± 0.6 |  |
| CP(Cl)N1CNC1O | 63.7 ± 0.6 | 20.5 ± 0.6 |  |

---

From C=CCN=C.CCCP(C)Cl

| product | barrier (kcal/mol) | reaction energy (kcal/mol) | kind |
|---|---|---|---|
| C=NC[C@@H](C)[C@H](C)CP(C)Cl | 85.8 ± 0.8 | -24.8 ± 0.8 | addition |
| C=NCCCCCCP(C)Cl | 92.9 ± 0.8 | -23.6 ± 0.8 | addition |

---

From CSC(=S)[C@@H](C)[C@@H]1CO1

| product | barrier (kcal/mol) | reaction energy (kcal/mol) | kind |
|---|---|---|---|
| C/C=C(/SC)SCC=O | 38.2 ± 0.6 | -9.0 ± 0.6 |  |
| CS/C(S)=C(\C)C1CO1 | 61.9 ± 0.6 | 12.0 ± 0.6 | [1,3] hydrogen shift |
| CSC(=S)C(C)C(C)=O | 66.3 ± 2.1 | -27.9 ± 0.6 |  |
| CSC(=S)/C(C)=C/CO | 66.4 ± 0.6 | -10.5 ± 0.6 |  |
| CSC(=S)C(C)CC=O | 67.8 ± 2.1 | -21.2 ± 0.6 |  |
| C=S.C[C@H](C=S)[C@@H]1CO1 | 78.2 ± 2.1 | 39.5 ± 0.6 |  |

---

From C=CC(Cl)(CC)OC(=O)Cl

| product | barrier (kcal/mol) | reaction energy (kcal/mol) | kind |
|---|---|---|---|
| CC/C(Cl)=C/COC(=O)Cl | 33.9 ± 0.7 | -3.5 ± 0.7 | [3,3] sigmatropic shift |
| C=C/C(=C/C)OC(=O)Cl.Cl | 52.7 ± 0.7 | 12.3 ± 0.7 | loss of hydrogen chloride |
| C/C=C(/Cl)OC(=O)Cl.C=C | 64.5 ± 0.7 | 28.2 ± 0.7 | loss of ethylene |

---

From CCSC(=O)CCO

| product | barrier (kcal/mol) | reaction energy (kcal/mol) | kind |
|---|---|---|---|
| C=C(O)SCC.C=O | 46.0 ± 0.6 | 40.4 ± 0.6 | loss of formaldehyde |
| CCSC1(O)CCO1 | 57.3 ± 0.6 | 23.9 ± 0.6 |  |
| C=C.OCCC(O)=S | 57.6 ± 0.6 | 31.7 ± 0.6 | loss of ethylene |
| CCOC(=S)CCO | 61.7 ± 0.6 | 13.3 ± 0.6 | [1,3] shift of a group |
| C=CC(=O)SCC.O | 62.1 ± 0.6 | 13.5 ± 0.6 | loss of water |
| CCS/C(O)=C/CO | 74.0 ± 0.6 | 18.8 ± 0.6 | [1,3] hydrogen shift |
| C=C.O=C(S)CCO | 78.2 ± 0.6 | 27.6 ± 0.6 | loss of ethylene |
| C=O.CCSC(C)=O | 94.5 ± 0.6 | 19.3 ± 0.6 | loss of formaldehyde |

---

From CC[C@@H]1CCC[C@@]1(O)S

| product | barrier (kcal/mol) | reaction energy (kcal/mol) | kind |
|---|---|---|---|
| CCC1CCCC1=S.O | 40.2 ± 0.6 | 10.1 ± 0.6 | loss of water |
| CCC1CCCC1=O.S | 45.9 ± 0.6 | 7.1 ± 0.6 | loss of hydrogen sulfide |
| CCC1=C(O)CCC1.S | 58.3 ± 0.6 | 17.7 ± 0.6 | loss of hydrogen sulfide |
| CCC1CCC=C1S.O | 66.2 ± 0.6 | 12.7 ± 0.6 | loss of water |
| CCCCCCC(O)=S | 67.7 ± 0.7 | 1.8 ± 0.6 |  |
| CCCC(CC)C(O)=S | 67.8 ± 0.6 | 1.3 ± 0.6 |  |
| CCCC(CC)C(=O)S | 81.2 ± 0.6 | -2.0 ± 0.6 |  |
| CC[C@@]1(O)CCC[C@@H]1S | 95.3 ± 0.6 | -1.2 ± 0.6 |  |

---

From CN(C)C(F)Cl.O=C/C=C/O

| product | barrier (kcal/mol) | reaction energy (kcal/mol) | kind |
|---|---|---|---|
| CN(C)[C@@](F)(Cl)[C@H](O)/C=C\O | 50.5 ± 0.8 | -8.3 ± 0.8 | addition |

---

From CN(O)C#CCC1CO1

| product | barrier (kcal/mol) | reaction energy (kcal/mol) | kind |
|---|---|---|---|
| CN=C=C(O)CC1CO1 | 47.4 ± 2.1 | -42.6 ± 0.6 | [1,3] shift of a group |
| C=C=C(CC=O)N(C)O | 52.3 ± 0.6 | -29.4 ± 0.6 |  |
| C=C=C(OC=C)N(C)O | 57.2 ± 0.7 | -10.0 ± 0.6 |  |
| CN(O)C#C/C=C/CO | 58.7 ± 0.6 | -13.0 ± 0.6 |  |
| CC(=O)CC#CN(C)O | 61.6 ± 2.1 | -28.2 ± 0.6 |  |

---

From CC=C=C=C(O)C(N)CCC

| product | barrier (kcal/mol) | reaction energy (kcal/mol) | kind |
|---|---|---|---|
| CCC#CC(=O)C(N)CCC | 50.5 ± 0.8 | -15.5 ± 0.8 | [1,5] hydrogen shift |
| CCC#C/C(O)=C(/N)CCC | 60.2 ± 0.8 | -13.5 ± 0.8 | [1,5] hydrogen shift |
| C/C=C\C#CO.CC/C=C\N | 60.7 ± 0.8 | 26.5 ± 0.8 |  |
| CC=C=C=CO.CCCC=N | 79.7 ± 0.8 | 24.7 ± 0.8 |  |
| CC=C=C=C=O.CCCCN | 93.5 ± 0.8 | 20.1 ± 0.8 |  |